Partners for Cl/C=C/CCl: lowest calculated barriers found (gas phase, no zero-point energy; relative to separate molecules; closed-shell steps only; from a machine-learned potential, ±0.5 kcal/mol)

barrier and reaction energy in kcal/mol
ozone → ClC[C@H]1OOO[C@@H]1Cl   3.5   -57.2
methanol → COC(CCl)CCl   53.0   -18.7
1,3-butadiene → ClC[C@H]1CC=CC[C@@H]1Cl   23.1   -48.3
hydroxylamine → ONC(CCl)CCl   47.2   -24.1
hydrazine → NNC(Cl)CCCl   45.8   -29.3
phenol → O=C1C=CC=CC1C(CCl)CCl   34.8   -7.6